Isomers, calculated energies in kcal/mol (gas phase, no zero-point energy; best shapes found; from a machine-learned potential)

CC(=S)C(=S)[SiH2]CS < C=C(S)C(=S)[SiH2]CS < C=C1SC1(S)[SiH2]CS
0.0, 2.3 ± 0.6, 10.2 ± 0.6

---

CC(C)=NS < CC(C)=[NH+][S-] < C=C(C)NS
0.0, 3.4 ± 0.4, 9.6 ± 0.3

---

O=C=C1N=C=CC=CO1 < O=C=C1N=C2C=CC2O1 < O=CC1=NC2=C(C=C2)O1 < O=C1C=Cc2coc1n2
0.0, 0.1 ± 0.6, 5.2 ± 0.7, 27.8 ± 0.7

---

C=C(CC)C1=NN=C(F)C1 < C=C1CCC12CC(F)=NN2 < N=NC1(F)CC2=C(CC2)C1 < C=C(F)[N-]/[NH+]=C1/CCC1=C < C=C(F)[N-]/[NH+]=C1\CCC1=C
0.0, 15.3 ± 0.7, 31.7 ± 0.7, 43.3 ± 0.7, 43.9 ± 0.7